Addition, calculated (gas phase, no zero-point energy; relative to separate molecules; closed-shell steps only)

(barrier, reaction energy; kJ/mol)
BO.C=C=CC(F)F>>C=CC(BO)C(F)F  65 ± 2  -191 ± 2
Br.C=C=CSC>>[CH2-]/C=C/[S+](C)Br  69 ± 2  -44 ± 2
Br.C=C=Cc1ccco1>>C=C(Br)/C=C1\CC=CO1  84 ± 3  -63 ± 3
C=C=CC.C=P(C)(C)C>>C=C=C(C)P(C)(C)(C)C  95 ± 3  1 ± 3
C=C=CC.CN>>[CH2-]/C(=C/C)[NH2+]C  133 ± 2  111 ± 2
C=C=CC=O.[SiH4]>>C=C([SiH3])/C=C\O  154 ± 2  -140 ± 2
CB1CC(=O)C1.CC1=C(F)C1C>>CB1CC(OC2(C)C(C)=C2F)C1  155 ± 4  -32 ± 4
C=C=CCC(=O)O.N>>C=C=CCC(N)(O)O  156 ± 2  7 ± 2
C=C=Cc1cccs1.C=CO>>C#C[C@@H](c1cccs1)[C@H](C)O  157 ± 3  -85 ± 3
Br.C=C=CCl>>C/C(Br)=C\Cl  158 ± 2  -147 ± 2
CC(N)=C=O.Cc1c[nH]sc1=O>>CC(=N)C(=O)C1(C)CNSC1=O  163 ± 4  -118 ± 4
C=C=COC.O=CO>>C=C(COC)OC=O  173 ± 1  -102 ± 1
C=C=CCC.c1ccncc1>>CCC#CCC1C=CC=CN1  179 ± 3  18 ± 3
C=C=C.c1ccoc1>>C#CCC1C=COC1  189 ± 1  -20 ± 1
C=C=CC=O.CS>>C=C(/C=C\O)CS  193 ± 2  -119 ± 2
C=C=Cc1ccccc1.Cl>>ClC/C=C/c1ccccc1  193 ± 3  -120 ± 3
C#C[S+]1[BH2-]C1P.CC1(F)CP1O>>CC1(F)CP1O/C=C/[S+]1[BH2-]C1P  195 ± 4  -133 ± 4
C=C=CCC.COO>>CC/C=C\COOC  196 ± 1  -114 ± 1
C=C=Cc1ccncc1.Cl>>ClC/C=C\c1ccncc1  197 ± 3  -112 ± 3
C=C=CC1CO1.F>>C=C(F)CC1CO1  201 ± 2  -109 ± 2
C=C=CBr.S>>C/C(S)=C\Br  203 ± 2  -153 ± 1
C=C=CCO.CCO>>CCOC/C=C/CO  223 ± 2  -107 ± 1
C=C=CCF.CCO>>C=CC(CF)OCC  230 ± 2  -116 ± 2
C=C=CCOC.CO>>C=CC(COC)OC  242 ± 1  -114 ± 2
C#C/C(O)=N/C.CN(N)CBr>>CNC(O)=C=CCN(N)CBr  274 ± 4  -72 ± 3